Computed reactant, transition state and product (gas phase, electronic energies; machine-learned potential, ±0.8 kcal/mol)

C=CC(C)(COC)C(=C)N → C#C.COC/C(C)=C(\C)N (loss of acetylene)

25
reactant, positions in Å
C -0.8 1.7 2.0
C -0.9 1.5 0.7
C -0.1 0.5 -0.2
C 0.2 1.1 -1.6
C -0.9 -0.7 -0.3
O -0.3 -1.6 -1.2
C -1.1 -2.8 -1.3
C 1.3 0.3 0.5
C 1.7 -0.9 0.9
N 2.1 1.5 0.6
H -1.5 2.3 2.5
H -0.1 1.1 2.6
H -1.7 2.0 0.1
H 0.7 2.1 -1.5
H 0.8 0.4 -2.2
H -0.8 1.2 -2.1
H -1.9 -0.5 -0.6
H -1.0 -1.2 0.7
H -1.2 -3.3 -0.3
H -2.1 -2.6 -1.6
H -0.6 -3.5 -2.0
H 2.7 -1.0 1.4
H 1.2 -1.8 0.7
H 2.9 1.3 1.2
H 1.6 2.3 0.9

25
transition state, 65.2 kcal/mol above the reactant
C -0.9 1.2 2.2
C -0.9 1.5 1.0
C 0.1 0.5 -0.3
C 0.0 1.3 -1.5
C -0.9 -0.7 -0.3
O -0.4 -1.6 -1.3
C -1.2 -2.7 -1.4
C 1.3 0.3 0.4
C 1.4 -0.5 1.6
N 2.3 1.2 0.1
H -1.3 1.5 3.2
H 0.6 0.0 2.2
H -1.3 2.2 0.3
H 0.4 2.3 -1.4
H 0.6 0.9 -2.3
H -1.0 1.4 -1.9
H -1.9 -0.4 -0.6
H -0.9 -1.2 0.7
H -1.4 -3.3 -0.5
H -2.2 -2.4 -1.7
H -0.8 -3.4 -2.2
H 2.3 -0.5 2.1
H 1.0 -1.5 1.4
H 3.0 1.3 0.8
H 2.2 2.0 -0.5

25
product, 33.3 kcal/mol relative to the reactant
C -1.7 1.9 3.4
C -1.2 1.6 2.3
C 0.3 0.2 -0.7
C 0.2 1.1 -1.9
C -0.7 -0.9 -0.6
O -0.5 -1.8 -1.7
C -1.5 -2.7 -1.7
C 1.3 0.4 0.2
C 1.6 -0.5 1.4
N 2.3 1.4 0.1
H -2.2 2.1 4.3
H 1.5 0.1 2.3
H -0.7 1.4 1.4
H 0.1 2.2 -1.6
H 1.2 1.1 -2.4
H -0.6 0.8 -2.5
H -1.7 -0.4 -0.7
H -0.7 -1.4 0.4
H -1.6 -3.3 -0.8
H -2.5 -2.2 -1.9
H -1.3 -3.4 -2.5
H 2.6 -0.9 1.4
H 1.0 -1.4 1.4
H 2.7 1.7 0.9
H 2.0 2.1 -0.5

Bond lengths, start to saddle to product (Å; atoms in order): C1–H12 1.08, 1.88, 3.80; C2–C3 1.52, 1.92, 3.64; C9–H12 3.19, 1.16, 1.09


O=C(C(=O)[N+](=O)[O-])C1CCC1 → O=NOC(=O)C(=O)C1CCC1 ([1,2] shift of a group)

18
reactant, positions in Å
O 1.8 -0.5 2.0
C 1.8 -0.8 0.8
C 0.6 -0.9 -0.2
O 0.8 -1.6 -1.2
N 3.1 -1.2 0.2
O 3.5 -0.4 -0.6
O 3.6 -2.2 0.5
C -0.6 -0.2 0.3
C -0.6 1.3 0.2
C -2.0 1.3 -0.3
C -1.8 -0.2 -0.7
H -0.9 -0.6 1.3
H 0.2 1.7 -0.5
H -0.4 1.8 1.1
H -2.7 1.4 0.5
H -2.2 2.0 -1.1
H -1.5 -0.3 -1.7
H -2.6 -0.9 -0.5

18
transition state, 25.6 kcal/mol above the reactant
O 1.7 -0.5 2.1
C 1.7 -0.8 1.0
C 0.5 -1.0 -0.0
O 0.7 -1.8 -0.9
N 3.1 -1.6 0.2
O 3.1 -0.3 -0.0
O 4.0 -2.3 -0.0
C -0.7 -0.2 0.3
C -0.5 1.3 0.1
C -1.9 1.4 -0.5
C -1.8 -0.1 -0.7
H -1.0 -0.4 1.3
H 0.3 1.6 -0.7
H -0.3 1.9 1.0
H -2.6 1.6 0.3
H -2.1 2.0 -1.3
H -1.4 -0.4 -1.7
H -2.7 -0.8 -0.5

18
product, -14.0 kcal/mol relative to the reactant
O 1.7 0.3 2.0
C 1.8 -0.5 1.1
C 0.7 -0.7 0.0
O 1.0 -1.3 -1.0
N 2.8 -2.5 0.1
O 3.0 -1.1 0.9
O 3.8 -2.8 -0.4
C -0.6 -0.0 0.3
C -0.6 1.5 0.0
C -2.0 1.3 -0.5
C -1.7 -0.2 -0.7
H -0.8 -0.2 1.3
H 0.1 1.8 -0.7
H -0.4 2.2 0.9
H -2.8 1.5 0.2
H -2.2 1.9 -1.4
H -1.3 -0.4 -1.7
H -2.5 -0.9 -0.4

Changing bonds at start, saddle and product (Å; atoms numbered as listed): C2–N5 1.51, 1.78, 2.49; C2–O6 2.30, 1.80, 1.33


CC(=O)OC(=C=O)CC(N)=O → CC(=O)OC(=C=O)CC(=N)O ([1,3] hydrogen shift)

18
reactant, positions in Å
C -0.0 0.4 -1.2
C 1.0 1.4 -0.9
C -1.1 0.7 -1.9
O -2.1 0.9 -2.5
O 0.1 -0.9 -0.7
C -0.7 -1.4 0.2
C -0.3 -2.8 0.6
O -1.6 -0.7 0.7
C 1.2 1.9 0.5
N 0.0 1.8 1.3
O 2.2 2.4 0.9
H 2.0 1.0 -1.2
H 0.9 2.3 -1.5
H -0.7 -3.5 -0.1
H -0.8 -3.0 1.6
H 0.7 -2.9 0.7
H -0.8 1.2 1.0
H 0.1 2.0 2.3

18
transition state, 47.6 kcal/mol above the reactant
C 0.0 0.4 -1.2
C 1.0 1.4 -0.7
C -1.0 0.7 -1.9
O -2.0 1.0 -2.5
O 0.2 -1.0 -0.8
C -0.7 -1.5 0.2
C -0.4 -2.9 0.4
O -1.5 -0.8 0.7
C 0.9 1.9 0.6
N -0.1 1.8 1.5
O 1.7 2.8 1.1
H 2.0 0.9 -0.8
H 1.1 2.2 -1.4
H -0.9 -3.5 -0.4
H -0.8 -3.2 1.3
H 0.7 -3.1 0.3
H -0.9 1.1 1.4
H 0.7 2.7 2.0

18
product, 10.1 kcal/mol relative to the reactant
C -0.2 0.5 -0.7
C 0.9 1.4 -0.7
C -1.4 0.8 -1.2
O -2.3 1.3 -1.7
O 0.0 -0.8 -0.2
C -1.0 -1.7 -0.3
C -0.6 -3.0 0.2
O -2.0 -1.3 -0.7
C 1.2 1.9 0.7
N 0.4 1.8 1.8
O 2.4 2.5 0.8
H 1.8 1.0 -1.0
H 0.7 2.3 -1.3
H -0.7 -3.7 -0.6
H -1.4 -3.3 0.9
H 0.3 -3.0 0.7
H -0.4 1.4 1.6
H 2.5 2.8 1.7

Changing bonds at start, saddle and product (Å; atoms numbered as listed): N10–H18 1.00, 1.33, 2.26; O11–H18 2.49, 1.32, 0.96